Lowest calculated barriers found (gas phase, electronic energies; relative to separate molecules; products apart, ions in contact)

CC12O[S+]1[C-]2CO
  CC(=O)C(=S)CO   Ea = 23.0 ± 2.1 kcal/mol   energy change -28.6 ± 0.5 kcal/mol
  C=C(SO)C(C)=O   Ea = 50.7 ± 0.5 kcal/mol   energy change -22.1 ± 0.5 kcal/mol
  C=C1OSC1=C.O   Ea = 65.0 ± 0.5 kcal/mol   energy change 13.4 ± 0.5 kcal/mol

CC(C)C(C#N)CC(N)=S
  CC(C)C(C#N)CC(=N)S   Ea = 41.0 ± 0.7 kcal/mol   energy change 11.4 ± 0.7 kcal/mol
  CC(C)C(C#N)/C=C(/N)S   Ea = 60.9 ± 0.7 kcal/mol   energy change 16.8 ± 0.7 kcal/mol
  CC(C)C1CC(=N)SC1=N   Ea = 68.6 ± 0.7 kcal/mol   energy change 6.4 ± 0.7 kcal/mol
  CC(C)C(C)C#N.N=C=S   Ea = 92.5 ± 0.7 kcal/mol   energy change 16.6 ± 0.7 kcal/mol
  C[C@H]1CN[C][C@@H]1CC(N)=S   Ea = 92.5 ± 0.7 kcal/mol   energy change 35.1 ± 0.7 kcal/mol

C=C(O)C(=S)Cl.CO/C=N/O
  COC1SC(Cl)=C(O)CN1O   Ea = 24.7 ± 0.8 kcal/mol   energy change -10.4 ± 0.8 kcal/mol
  C/C(O)=C(/[S-])Cl.COC=[N+]=O   Ea = 35.1 ± 0.8 kcal/mol   energy change 33.4 ± 2.1 kcal/mol
  CC(=O)C(=S)Cl.CO/C=N/O   Ea = 38.9 ± 2.1 kcal/mol   energy change -3.6 ± 0.8 kcal/mol
  C=C(O)[C@H](Cl)S[C@@H](N=O)OC   Ea = 39.3 ± 0.8 kcal/mol   energy change 9.8 ± 0.8 kcal/mol
  C=C(O)[C@](S)(Cl)[C@H](N=O)OC   Ea = 46.0 ± 0.8 kcal/mol   energy change 9.8 ± 0.8 kcal/mol